Reactions found by calculation (electronic energies, gas phase; reactants and products apart; closed-shell steps only; from a machine-learned potential)

CSCC[CH:1]([NH2:2])[NH:3]N → CSCC/[CH:1]=[N:3]/N.[NH3:2] (loss of ammonia): broken C1–N2, N3–H4; formed N2–H4; activation energy 57 ± 1 kcal/mol   ΔE = 8 ± 1 kcal/mol

CSCC[CH:1]([NH2:2])[NH:3]N → CSCC/[CH:1]=[N:3]\N.[NH3:2] (loss of ammonia): broken C1–N2, N3–H4; formed N2–H4; activation energy 61 ± 1 kcal/mol   ΔE = 8 ± 1 kcal/mol

CSCC[CH:1]([NH2:2])[NH:3]N → CSCC[CH:1]=[NH:2].N[NH2:3] (fragmentation): broken C1–N3, N2–H4; formed N3–H4; activation energy 61 ± 1 kcal/mol   ΔE = 20 ± 1 kcal/mol

CSCC[CH:1](N)[NH:2][NH2:3] → CSCC[C:1](N)=[NH:2].[NH3:3] (loss of ammonia): broken C1–H4, N2–N3; formed N3–H4; activation energy 77 ± 1 kcal/mol   ΔE = -23 ± 1 kcal/mol

C[S:1][CH2:2][CH2:3]C(N)NN → C[SH:1].NNC(N)[CH:3]=[CH2:2] (loss of methanethiol): broken S1–C2, C3–H4; formed S1–H4; activation energy 79 ± 1 kcal/mol   ΔE = 25 ± 1 kcal/mol

* * *

CCC(CC)[SH:1].O=CS[C:2]#[C:3]F → CCC(CC)[S+:1]1[C-:2](SC=O)[CH:3]1F (two become one): broken S1–H4; formed S1–C2, S1–C3, H4–C3; activation energy 30 ± 2 kcal/mol   ΔE = -11 ± 1 kcal/mol

CCC(CC)[SH:1].FC#CS[CH:3]=[O:2] → CCC(CC)[S:1][CH:3](SC#CF)[OH:2] (addition): broken S1–H4; formed S1–C3, H4–O2; activation energy 37 ± 1 kcal/mol   ΔE = -8 ± 1 kcal/mol

CCC(CC)[SH:1].O=CS[C:2]#[C:3]F → CCC(CC)[S+:1]1[CH:2](SC=O)[C-:3]1F (two become one): broken S1–H4; formed S1–C2, S1–C3, H4–C2; activation energy 41 ± 2 kcal/mol   ΔE = 0 ± 1 kcal/mol